Computed reactions and their energies (gas phase, no zero-point energy; reactants and products apart; closed-shell steps only; from a machine-learned potential)

C=C(C)POC.S=C1SN=C1S
  COPC(C)(C)N1SC(=S)C1=S   reaction energy -1.31 ± 0.04 eV  (addition)
  COPC(C)CN1SC(=S)C1=S   reaction energy -1.31 ± 0.04 eV  (addition)

C#CC(N)=C=C=CCS
  NC1=C=CC(CS)C#C1   reaction energy 1.41 ± 0.03 eV  (ring closure (ring of 6))
  C#C.N=C=C=C=CCS   reaction energy 1.37 ± 0.03 eV  (loss of acetylene)

FC=C=NCCl.SC1=CC=CC1
  F/C=C1\[C@@H]2C=C[C@@](S)(C2)N1CCl   reaction energy -1.61 ± 0.04 eV  ([4+2] cycloaddition)
  F/C=C(/N=C\Cl)[C@@H]1C=CC[C@H]1S   reaction energy -1.62 ± 0.04 eV  (addition)
  F/C=C(/NCCl)C1C=CC(S)=C1   reaction energy -1.71 ± 0.04 eV  (addition)
  F/C=C/N(CCl)C1C=CC=C1S   reaction energy -1.35 ± 0.04 eV  (addition)

CN[C@@H]1COC[C@@H](C)C1
  CNC(C=O)CC(C)C   reaction energy 0.12 ± 0.03 eV

C=[N+]=[N-].CO
  N#N.[CH2-][OH+]C   reaction energy 0.98 ± 0.02 eV  (substitution at carbon)
  C=NNCO   reaction energy -0.99 ± 0.02 eV  (addition)
  CC[N+](=[N-])O   reaction energy 0.19 ± 0.02 eV

C=P.N#CCO
  CPN=C=CO   reaction energy -0.21 ± 0.02 eV  (addition)
  CPOCC#N   reaction energy -1.53 ± 0.02 eV  (addition)
  C=PC(=N)CO   reaction energy -0.63 ± 0.02 eV  (addition)
  OC=C=NCP   reaction energy 0.41 ± 0.02 eV  (addition)
  N#CCOCP   reaction energy -0.61 ± 0.02 eV  (addition)
  OCC12C[PH]1=N2   reaction energy -0.83 ± 0.02 eV

C=CC(=C)OC.OC[SiH3]
  C/C=C(\C[SiH2]CO)OC   reaction energy -1.31 ± 0.03 eV  (addition)
  CO/C(C)=C/C[SiH2]CO   reaction energy -1.19 ± 0.03 eV  (addition)
  CO/C(C)=C/COC[SiH3]   reaction energy -0.57 ± 0.03 eV  (addition)
  C/C=C(/C[SiH2]CO)OC   reaction energy -1.33 ± 0.03 eV  (addition)
  C=C(OC)C(C)OC[SiH3]   reaction energy -0.77 ± 0.03 eV  (addition)
  CO/C(C)=C\C[SiH2]CO   reaction energy -1.25 ± 0.03 eV  (addition)

CC1CNC1=S.CN1N=C1CF
  C[C@@H]1C(=S)N[C@H]1N(C)C(=N)CF   reaction energy -3.17 ± 0.04 eV
  CC1C(=S)NCN=C(CF)N1C   reaction energy -3.47 ± 0.04 eV